Calculated start, saddle point and product (gas phase, electronic energies; ±0.6 kcal/mol)

C=C(C=O)C(C)/C=C/OC → C#CC=O.C/C=C\COC

22
reactant, positions in Å
C 0.6 2.4 -0.7
C -0.4 1.6 -1.2
C -1.2 2.2 -2.3
O -2.1 1.6 -2.8
C -0.8 0.3 -0.6
C -0.3 -0.8 -1.6
C -0.4 0.1 0.8
C 0.4 -0.9 1.3
O 0.7 -0.9 2.6
C 1.2 -2.2 3.0
H 1.2 2.0 0.2
H 0.8 3.3 -1.1
H -0.8 3.1 -2.7
H -1.9 0.2 -0.7
H -0.7 -0.7 -2.6
H -0.7 -1.8 -1.2
H 0.8 -0.8 -1.6
H -0.8 0.8 1.5
H 0.8 -1.7 0.6
H 1.6 -2.1 4.0
H 0.5 -3.0 2.9
H 2.1 -2.5 2.4

22
transition state, 78 kcal/mol above the reactant
C 0.8 1.8 -0.7
C -0.4 1.6 -1.1
C -1.4 2.2 -2.0
O -2.3 1.6 -2.5
C -1.1 -0.3 -0.6
C -0.5 -1.0 -1.7
C -0.7 -0.3 0.7
C 0.7 -0.3 1.0
O 1.1 -0.1 2.3
C 1.4 -1.4 2.9
H 1.0 0.7 0.3
H 1.7 2.4 -0.7
H -1.3 3.3 -2.1
H -2.2 -0.1 -0.8
H -0.7 -0.6 -2.7
H -0.8 -2.1 -1.7
H 0.6 -1.0 -1.7
H -1.3 0.1 1.5
H 1.3 -1.1 0.4
H 1.7 -1.1 4.0
H 0.5 -2.0 2.9
H 2.2 -1.9 2.4

22
product, 44 kcal/mol relative to the reactant
C 1.7 2.2 -1.8
C 0.5 2.0 -2.0
C -0.9 1.9 -2.2
O -1.4 1.2 -3.1
C -1.3 -0.5 -0.1
C -0.6 -1.4 -1.1
C -0.8 0.3 0.8
C 0.7 0.4 1.1
O 1.0 -0.1 2.5
C 0.8 -1.5 2.6
H 1.0 1.4 1.1
H 2.7 2.3 -1.6
H -1.6 2.5 -1.6
H -2.4 -0.4 -0.2
H -0.8 -1.1 -2.1
H -1.1 -2.4 -1.0
H 0.4 -1.5 -0.9
H -1.4 0.9 1.4
H 1.3 -0.2 0.4
H 1.1 -1.7 3.6
H -0.2 -1.8 2.4
H 1.5 -2.0 1.9

Bond lengths, start to saddle to product (Å; atoms in order): C1–H11 1.08, 1.59, 3.10; C2–C5 1.51, 2.07, 3.64; C8–H11 3.23, 1.23, 1.09


CCCN(C=C=N)NC → CCC/N=C\C#N.CN (loss of methylamine)

22
reactant, positions in Å
C -0.9 3.0 -0.1
C 0.0 1.8 -0.2
C -0.6 0.6 0.4
N 0.2 -0.6 0.5
C -0.4 -1.6 1.3
C -0.6 -2.8 0.9
N -1.0 -4.0 0.5
N 0.5 -1.1 -0.8
C 1.8 -0.8 -1.3
H -1.8 2.9 -0.6
H -0.4 3.9 -0.5
H -1.1 3.3 0.9
H 0.3 1.6 -1.2
H 1.0 2.0 0.4
H -0.9 0.8 1.5
H -1.6 0.4 -0.1
H -0.6 -1.4 2.3
H -0.2 -4.7 0.6
H -0.2 -0.8 -1.5
H 1.9 -1.2 -2.3
H 2.1 0.2 -1.3
H 2.5 -1.3 -0.6

22
transition state, 29 kcal/mol above the reactant
C -1.6 2.7 -0.5
C -0.5 1.6 -0.6
C -0.7 0.5 0.4
N 0.4 -0.3 0.7
C 0.2 -1.4 1.7
C -0.4 -2.4 1.1
N -0.8 -2.9 0.1
N 0.8 -1.0 -0.6
C 2.2 -1.4 -0.6
H -2.6 2.2 -0.6
H -1.5 3.4 -1.3
H -1.6 3.2 0.5
H -0.5 1.2 -1.6
H 0.4 2.1 -0.4
H -1.0 0.9 1.4
H -1.6 -0.1 0.2
H 0.8 -1.3 2.6
H 0.0 -2.2 -0.6
H 0.6 -0.4 -1.3
H 2.4 -1.9 -1.5
H 2.8 -0.5 -0.4
H 2.4 -2.1 0.2

22
product, -38 kcal/mol relative to the reactant
C -1.9 2.4 -0.2
C -0.6 1.7 0.3
C -0.9 0.7 1.4
N 0.3 0.2 1.9
C 0.6 -1.1 1.7
C -0.3 -2.0 1.0
N -0.9 -2.8 0.4
N 1.0 -0.9 -1.8
C 2.2 -1.7 -1.5
H -2.6 1.6 -0.6
H -1.7 3.1 -1.0
H -2.4 2.9 0.6
H -0.1 1.2 -0.5
H 0.1 2.5 0.7
H -1.4 1.2 2.2
H -1.6 -0.1 1.0
H 1.5 -1.5 2.1
H 0.2 -1.6 -1.9
H 1.1 -0.4 -2.6
H 2.6 -2.2 -2.4
H 3.0 -1.0 -1.2
H 2.0 -2.4 -0.7

Bond lengths, start to saddle to product (Å; atoms in order): N4–N8 1.43, 1.45, 3.91; N7–H18 1.02, 1.26, 2.83; N8–H18 3.88, 1.40, 1.01


C/C=C(\C)C/N=C(/F)Br → C=C1CN([C@@H](F)Br)[C@H]1C

18
reactant, positions in Å
C -0.5 -0.6 -2.7
C -0.6 -0.9 -1.2
C 0.0 -0.2 -0.2
C 0.8 1.0 -0.4
C -0.1 -0.8 1.2
N -0.8 0.2 2.0
C -0.2 0.9 2.9
F -0.9 1.8 3.6
Br 1.6 0.9 3.4
H -0.2 -1.5 -3.2
H 0.1 0.2 -2.9
H -1.5 -0.4 -3.1
H -1.2 -1.8 -0.9
H 0.9 1.3 -1.4
H 0.4 1.8 0.2
H 1.9 0.8 -0.0
H 0.9 -1.0 1.6
H -0.7 -1.7 1.2

18
transition state, 61 kcal/mol above the reactant
C -0.9 -0.2 -2.5
C -0.8 -0.8 -1.1
C 0.3 -0.4 -0.3
C 1.1 0.7 -0.4
C 0.2 -1.1 1.1
N -0.6 -0.3 1.9
C -0.1 1.0 2.1
F -0.9 1.9 2.6
Br 1.6 1.0 3.2
H -1.0 -1.1 -3.2
H -0.2 0.4 -2.8
H -1.9 0.3 -2.6
H -1.5 -1.5 -0.8
H 0.9 1.4 -1.1
H 0.3 1.3 1.1
H 2.1 0.7 0.1
H 1.2 -1.2 1.5
H -0.2 -2.1 1.1

18
product, 18 kcal/mol relative to the reactant
C -0.8 1.1 -1.0
C -0.7 -0.3 -0.4
C 0.6 -0.9 -0.7
C 1.1 -1.5 -1.8
C 1.0 -0.7 0.7
N -0.4 -0.3 1.0
C -0.6 0.8 1.8
F -1.9 1.0 1.9
Br 0.1 0.5 3.6
H -1.0 1.0 -2.1
H 0.1 1.7 -0.9
H -1.7 1.7 -0.6
H -1.6 -0.8 -0.6
H 0.6 -1.6 -2.7
H -0.2 1.7 1.5
H 2.1 -2.0 -1.7
H 1.7 0.2 0.8
H 1.4 -1.5 1.3

Changing bonds at start, saddle and product (Å; atoms numbered as listed): C4–H15 1.09, 1.78, 4.80; C2–N6 3.45, 3.07, 1.51; C7–H15 2.89, 1.17, 1.09